Calculated start, saddle point and product (electronic energies, gas phase; from a machine-learned potential, ±1.8 kJ/mol)

CCC(=S)CCl → CCC1(Cl)CS1

Reactant (Å):
C -0.4 -0.4 1.6
C 0.2 -0.9 0.2
C -0.3 -0.0 -0.9
S -1.7 -0.4 -1.8
C 0.4 1.2 -1.1
Cl 2.1 0.9 -1.8
H -0.0 -1.0 2.4
H -1.5 -0.5 1.6
H -0.2 0.6 1.7
H -0.1 -1.9 0.0
H 1.3 -0.8 0.3
H -0.1 1.9 -1.9
H 0.5 1.8 -0.2

Transition state (Å), 210 kJ/mol above it:
C -0.5 -0.5 1.5
C 0.4 -0.8 0.3
C -0.1 0.1 -0.9
S -1.6 -0.0 -1.6
C 0.2 1.5 -1.0
Cl 1.8 -0.0 -2.2
H -0.2 -1.1 2.3
H -1.5 -0.8 1.3
H -0.5 0.5 1.8
H 0.4 -1.8 -0.0
H 1.4 -0.5 0.5
H 0.0 1.9 -1.9
H 0.4 2.1 -0.1

Product (Å), at 3 kJ/mol:
C -0.4 -0.5 1.5
C 0.6 -0.7 0.3
C 0.2 0.0 -1.0
S -1.5 0.2 -1.5
C -0.2 1.4 -1.0
Cl 1.3 -0.4 -2.3
H -0.0 -1.0 2.3
H -1.4 -0.7 1.2
H -0.3 0.6 1.8
H 0.5 -1.8 0.1
H 1.6 -0.5 0.5
H 0.1 2.0 -1.8
H -0.4 1.9 -0.0

Changing bonds at start, saddle and product (Å; atoms numbered as listed): C5–Cl6 1.79, 2.45, 2.74; C3–Cl6 2.70, 2.24, 1.77; S4–C5 2.71, 2.40, 1.82